Calculated relative energies of isomers, kcal/mol (gas phase, electronic energies; best shapes found; ±0.6 kcal/mol)

isomer,energy
CC(CN)NN=O,0
CC(CN)/N=N/O,0
C/C(CN)=N\NO,14
C/C(CN)=N/NO,15

isomer,energy
O=C(C=C1CCC1)OCBr,0
C=C1CCC1C(=O)OCBr,4
C#CCCCC(=O)OCBr,11
C=C1CC/C1=C(/O)OCBr,30
BrCOC1OCC2=C1CC2,34
C=C=CC/C=C(\O)OCBr,37
O[C@]1(OCBr)CC2=CC[C@@H]21,58

isomer,energy
COC1CN(C)C=N1,0
COC1CN=CN1C,0
CN(C)/C=N\CC=O,10
C/N=C/N1CC1OC,29

isomer,energy
CCC(=N)C(C)=N,0
CCC1=C(C)NN1,43
CCC1N=[NH+][C-]1C,63
CCC1=[NH+][N-]C1C,63